Calculated relative energies of isomers, kcal/mol (gas phase, electronic energies; best shapes found; ±0.6 kcal/mol)

| isomer | energy |
|---|---|
| C#C[C@]1(N)CC=C[C@@H]1C | 0 |
| C#CC(=N)C(C)/C=C\C | 10 |
| C=C[C@@H]1C=C=C(N)[C@H]1C | 27 |

| isomer | energy |
|---|---|
| C=CC(O)CNC | 0 |
| CNC/C=C/CO | 4 |
| CNCCC1CO1 | 14 |

| isomer | energy |
|---|---|
| C=CCC(=N)C(=C)O | 0 |
| OC12CCCC1=NC2 | 15 |
| C[C@H]1C[C@]12NCC2=O | 17 |
| C1COC2=C(C1)NC2 | 22 |
| C=CCC1=C(O)CN1 | 28 |
| C=CC[C@]12NC[C@H]1O2 | 37 |

| isomer | energy |
|---|---|
| C=C=C(O)C(=C)N(C)CC=O | 0 |
| C#C/C(O)=C(/C)N(C)CC=O | 3 |
| C=C=C(O)/C(C)=[N+](C)/C=C/[O-] | 14 |
| C=C=C([O-])/C(C)=[N+](\C)CC=O | 17 |
| C=C1C(O)=C2COC1CN2C | 20 |

| isomer | energy |
|---|---|
| FP(F)N1C=N1 | 0 |
| FC1N2N1P2F | 10 |
| F/N=C/N=P/F | 17 |
| FN1C2N=P21F | 23 |

| isomer | energy |
|---|---|
| CC1(CN)C=CNC=N1 | 0 |
| CC1(/C=C\N)CNC=N1 | 1 |
| C[C@]12C=CN[C@H](NC1)N2 | 3 |
| C[C@]1(CN)[C@@H]2CN=CN21 | 21 |
| C[C@]1(CN)[C@@H]2C=NCN21 | 23 |
| CC1(C[NH3+])C=C[N-]C=N1 | 33 |